Calculated start, saddle point and product (gas phase, no zero-point energy; ±0.7 kcal/mol)

CSCN(C)/C=C\CCO → C=CCN(C)CSC.C=O (loss of formaldehyde)

Start (Å)
C -1.8 -0.7 0.5
C -0.9 -0.9 -0.5
N 0.4 -0.5 -0.7
C 1.1 0.4 0.2
C 0.8 -0.4 -2.1
C -1.6 0.0 1.8
C -1.2 -1.0 2.9
O -0.0 -1.7 2.6
S 0.3 1.1 -3.0
C 1.7 2.2 -2.7
H -2.7 -1.2 0.4
H -1.3 -1.4 -1.4
H 2.1 0.5 -0.1
H 1.0 0.0 1.2
H 0.6 1.4 0.2
H 1.9 -0.5 -2.1
H 0.4 -1.2 -2.6
H -0.9 0.8 1.8
H -2.6 0.5 2.1
H -2.1 -1.7 3.0
H -1.1 -0.5 3.9
H -0.1 -2.1 1.8
H 1.6 3.1 -3.3
H 1.6 2.6 -1.6
H 2.6 1.7 -2.9

Saddle point (Å), 54 kcal/mol above the start
C -1.6 -0.5 0.2
C -0.6 -1.3 -0.2
N 0.8 -0.8 -0.6
C 1.5 0.0 0.3
C 0.9 -0.5 -2.0
C -1.5 0.4 1.3
C -1.2 -1.0 2.7
O -0.4 -1.8 2.3
S -0.1 1.0 -2.6
C 1.0 2.4 -2.1
H -2.6 -0.9 0.1
H -0.9 -2.0 -1.0
H 2.5 0.0 0.0
H 1.4 -0.4 1.3
H 1.1 1.0 0.4
H 1.9 -0.3 -2.2
H 0.5 -1.3 -2.6
H -0.6 1.0 1.4
H -2.4 0.9 1.7
H -2.3 -1.3 2.8
H -0.9 -0.2 3.4
H -0.5 -1.8 0.9
H 0.8 3.2 -2.8
H 0.9 2.7 -1.1
H 2.1 2.1 -2.3

Product (Å), 22 kcal/mol from the start
C -1.2 0.2 0.7
C -0.1 -0.9 0.3
N 1.0 -0.4 -0.6
C 1.7 0.7 0.0
C 0.7 -0.3 -1.9
C -1.3 0.6 2.0
C -2.0 -2.9 2.8
O -0.8 -2.8 3.1
S -0.3 1.2 -2.5
C 1.0 2.4 -2.8
H -1.8 0.6 -0.1
H -0.6 -1.7 -0.2
H 2.6 0.9 -0.6
H 2.0 0.4 1.0
H 1.1 1.6 0.1
H 1.6 -0.2 -2.5
H 0.1 -1.1 -2.3
H -0.7 0.1 2.8
H -2.0 1.3 2.2
H -2.5 -3.8 2.8
H -2.6 -2.0 2.6
H 0.3 -1.3 1.2
H 0.6 3.1 -3.5
H 1.3 2.9 -1.9
H 1.9 1.9 -3.3

Bond lengths, start to saddle to product (Å; atoms in order): C6–C7 1.53, 1.93, 3.59; O8–H22 0.96, 1.39, 2.65; C2–H22 2.70, 1.26, 1.09